Calculated reactions, lowest barriers found (electronic energies, gas phase; reactants and products apart; machine-learned potential, ±0.7 kcal/mol)

reactant: C=CC(=C)OC.OCBr
product: C=CC(C)(Br)OC.C=O
reaction energy: -0.6 kcal/mol
barrier: 27.8 kcal/mol

reactant: C=CC(=C)OC.OCBr
product: CO/C(C)=C/CC(O)Br
reaction energy: -28.1 kcal/mol
barrier: 55.5 kcal/mol

reactant: C=CC(=C)OC.OCBr
product: C=CC(COCBr)OC
reaction energy: -6.6 kcal/mol
barrier: 68.2 kcal/mol


reactant: C=CC(=C)OC.COC(=O)CBr
product: C=C(OC)C(C)O/C(=C/Br)OC
reaction energy: 14.1 kcal/mol
barrier: 45.0 kcal/mol


reactant: C=CN(C)C.CP(C)CBr
product: CN(C)C(Br)CCP(C)C
reaction energy: -26.6 kcal/mol
barrier: 51.2 kcal/mol

reactant: C=CN(C)C.CP(C)CBr
product: C=CC(Br)P(C)C.CNC
reaction energy: 2.0 kcal/mol
barrier: 67.2 kcal/mol